Calculated reactions (gas phase, electronic energies; ±0.7 kcal/mol)

product, barrier (kcal/mol)

Reactions of C=C(CC[O-])c1cccs1
C=C(CCO)c1[c-]ccs1	5.3  (hydrogen shift)
[CH-]=C(CCO)c1cccs1	15.2  ([1,5] hydrogen shift)
c1csc([C-]2CCOC2)c1	19.3  (ring closure (ring of 5))
C=C1CCOC2C=CS[C-]12	22.8  (ring closure (ring of 6))
C=C([CH-]CO)c1cccs1	32.2  ([1,3] hydrogen shift)

Reactions of C=CCC([O-])F
C=CCC=O.[F-]	3.1  (dissociation)
C=C[CH-]C(O)F	40.6  ([1,3] hydrogen shift)